Isomers by computed energy, kJ/mol (gas phase, electronic energies; best shapes found; ±2 kJ/mol)

C=C([SiH2]N)C(C)=C=O < C#CC(C)([SiH3])C(N)=O < C=C1[SiH2]C1(C)C(N)=O < C=C1[SiH2]C1(C)C(=N)O < C=C1[SiH-]C1(C)C(=[NH2+])O
0, 88, 97, 148, 189